Easiest reactions found, calculated (electronic energies, gas phase; relative to separate molecules; from a machine-learned potential)

reactant: C#CC1=CC1.CO
product: C=C=C1CC1OC
barrier: 169 ± 1 kJ/mol
reaction energy: -128 ± 1 kJ/mol

reactant: C#CC1=CC1.CO
product: C#CC1(OC)CC1
barrier: 173 ± 1 kJ/mol
reaction energy: -166 ± 1 kJ/mol

reactant: C#CC1=CC1.CO
product: CO/C=C/C1=CC1
barrier: 190 ± 1 kJ/mol
reaction energy: -145 ± 1 kJ/mol

reactant: C#CC1=CC1.CO
product: COC=C=C1CC1
barrier: 211 ± 1 kJ/mol
reaction energy: -134 ± 1 kJ/mol

reactant: C#CC1=CC1.CO
product: C#C[C@@]1(C)C[C@@H]1O
barrier: 255 ± 1 kJ/mol
reaction energy: -216 ± 1 kJ/mol

reactant: CN1CC1Cl.CNS[SiH2]O
product: CNS[Si@@H](O)N(C)[C@@H](C)Cl
barrier: 200 ± 3 kJ/mol
reaction energy: -280 ± 3 kJ/mol

reactant: CN1CC1Cl.CNS[SiH2]O
product: CNS[SiH](O)N(C)CCCl
barrier: 208 ± 9 kJ/mol
reaction energy: -255 ± 3 kJ/mol

reactant: CN1CC1Cl.CNS[SiH2]O
product: CNS[Si@@H](O)N(C)[C@H](C)Cl
barrier: 223 ± 3 kJ/mol
reaction energy: -279 ± 3 kJ/mol

reactant: BrC1=CC1.N
product: [NH3+]C1C[C-]1Br
barrier: 122 ± 1 kJ/mol
reaction energy: 94 ± 2 kJ/mol

reactant: C1=CC1.C=CC=C
product: C1=CC[C@H]2C[C@H]2C1
barrier: 60 ± 1 kJ/mol
reaction energy: -295 ± 1 kJ/mol